Lowest calculated barriers found (electronic energies, gas phase; products apart)

reactant: C/N=C(\C=S)OCCO
product: C=N/C(=C\S)OCCO
barrier: 31.2 ± 0.6 kcal/mol
reaction energy: +3.0 ± 0.6 kcal/mol

reactant: C/N=C(\C=S)OCCO
product: CNC1(C=S)OCCO1
barrier: 42.6 ± 0.6 kcal/mol
reaction energy: -6.5 ± 0.7 kcal/mol

reactant: C/N=C(\C=S)OCCO
product: C=NC1(OCCO)CS1
barrier: 47.0 ± 2.1 kcal/mol
reaction energy: +4.2 ± 0.6 kcal/mol

reactant: C/N=C(\C=S)OCCO
product: CN/C(=C\[S-])OCC=[OH+]
barrier: 51.6 ± 2.1 kcal/mol
reaction energy: +42.2 ± 2.1 kcal/mol

reactant: C/N=C(\C=S)OCCO
product: CN(CCO)C(=O)C=S
barrier: 53.1 ± 0.7 kcal/mol
reaction energy: -19.6 ± 0.6 kcal/mol

reactant: C/N=C(\C=S)OCCO
product: C=CO/C(C=S)=N/C.O
barrier: 75.1 ± 0.6 kcal/mol
reaction energy: +11.2 ± 0.6 kcal/mol